Lowest calculated barriers found (electronic energies, gas phase; reactants and products apart; ±0.8 kcal/mol)

NNC(O)S.[O-]C1=CC[S+]=C1

| product | barrier (kcal/mol) | reaction energy (kcal/mol) | kind |
|---|---|---|---|
| NN[C@H](S)O[C@H]1CSCC1=O | 23.5 | -44.6 | addition |

---

CSC#COC(C)(C)C#CN

| product | barrier (kcal/mol) | reaction energy (kcal/mol) | kind |
|---|---|---|---|
| CSC(=C=O)C(N)=C=C(C)C | 9.7 | -44.2 | [3,3] sigmatropic shift |
| C=C(C)C#CN.CSC=C=O | 25.0 | -12.7 |  |